Calculated reactions, lowest barriers found (gas phase, electronic energies; relative to separate molecules; products apart, ions in contact)

C/C=N/C(C)C#CO
* CC#N.CC=C=CO, barrier 154 ± 2 kJ/mol   ΔE = -36 ± 2 kJ/mol
* C/C=[NH+]/C(C)C#C[O-], barrier 163 ± 2 kJ/mol   ΔE = 41 ± 2 kJ/mol
* CCN1C(=C=O)C1C, barrier 241 ± 2 kJ/mol   ΔE = 4 ± 2 kJ/mol
* C/C=N/C(C)C=C=O, barrier 255 ± 2 kJ/mol   ΔE = -128 ± 2 kJ/mol
* C=CNC(C)C#CO, barrier 287 ± 2 kJ/mol   ΔE = 22 ± 2 kJ/mol

---

C=CC1=CC=C(O)C1=C
* OC1=C2CCC=C2C=C1, barrier 156 ± 2 kJ/mol   ΔE = -52 ± 2 kJ/mol
* OC1=C2C[C@H]3C[C@@]23C=C1, barrier 351 ± 8 kJ/mol   ΔE = 111 ± 2 kJ/mol
* C=CC1C=CC(=O)C1=C, barrier 392 ± 2 kJ/mol   ΔE = -32 ± 2 kJ/mol
* C=CC1=C=CC(O)=C1C, barrier 525 ± 2 kJ/mol   ΔE = 247 ± 8 kJ/mol

---

O=c1ocnc(S)c1Cl
* O=c1oc[nH+]c([S-])c1Cl, barrier 141 ± 3 kJ/mol   ΔE = 54 ± 3 kJ/mol
* O=C=C(Cl)/C(S)=N/C=O, barrier 186 ± 3 kJ/mol   ΔE = 117 ± 3 kJ/mol
* O=C1OC=NC(=S)C1Cl, barrier 282 ± 3 kJ/mol   ΔE = 45 ± 3 kJ/mol
* Oc1ocnc(=S)c1Cl, barrier 285 ± 3 kJ/mol   ΔE = 58 ± 3 kJ/mol

---

CCC(=O)[C@H](C)O[C@@H](C)N
* CC=N.CCC(=O)C(C)O, barrier 197 ± 3 kJ/mol   ΔE = 51 ± 3 kJ/mol
* C.CCC(=O)C(C)OC=N, barrier 381 ± 3 kJ/mol   ΔE = 42 ± 3 kJ/mol

---

C=C1OC1ON.N/C(Cl)=N/S
* C[C@]1(N(S)C(=N)Cl)O[C@@H]1ON, barrier 149 ± 3 kJ/mol   ΔE = -96 ± 3 kJ/mol
* N=C(Cl)N(S)C[C@H]1O[C@@H]1ON, barrier 197 ± 3 kJ/mol   ΔE = -80 ± 3 kJ/mol

---

C/C(=C/N=O)C(O)=C(N)N
* C/C(CN=O)=C(/[O-])C(N)=[NH2+], barrier 166 ± 3 kJ/mol   ΔE = 55 ± 3 kJ/mol

---

C=CSC(O)S.CN1N=C1N
* C=C[S-].C[NH+]1N=C1N.OC=S, barrier 59 ± 3 kJ/mol   ΔE = 7 ± 3 kJ/mol
* C=CS[C@H](S)O[C@@]1(N)NN1C, barrier 77 ± 3 kJ/mol   ΔE = -91 ± 3 kJ/mol

---

C/C=N/CCO.N/C=C(/P)CO
* C[C@H](/N=C/CO)[C@H](N)[C@H](P)CO, barrier 157 ± 4 kJ/mol   ΔE = -65 ± 4 kJ/mol
* C.OCC/N=C/N/C=C(/P)CO, barrier 385 ± 4 kJ/mol   ΔE = -21 ± 4 kJ/mol